Calculated reactions (gas phase, electronic energies; relative to separate molecules; from a machine-learned potential, ±0.6 kcal/mol)

Start: C=C(C=O)CP.N=C=CC(=O)Cl

| product | barrier (kcal/mol) |
|---|---|
| C=C(CP)[C@H](O)[C@@H](C#N)C(=O)Cl | 7.8 |
| O=C(Cl)C=C=NC/C(=C\O)CP | 19.6 |
| N=C1CC(CP)=COC1C(=O)Cl | 31.9 |
| N=C=C(C/C(=C\O)CP)C(=O)Cl | 37.5 |
| N=CC(C/C(C=O)=C/P)C(=O)Cl | 43.4 |

* * *

Start: CNC(C)(Br)SC

| product | barrier (kcal/mol) |
|---|---|
| CNC(C)(C)SBr | 38.5 |
| C/N=C(/C)Br.CS | 53.1 |
| Br.C/N=C(\C)SC | 56.1 |
| C=C(Br)NC.CS | 57.5 |
| CBr.CSC(C)=N | 70.0 |
| C=C(Br)SC.CN | 75.2 |
| C.C/N=C(\Br)SC | 103.5 |